Calculated reactions, lowest barriers found (gas phase, no zero-point energy; relative to separate molecules; products apart, ions in contact; closed-shell steps only)

reactant: CC(O)CC1=NC1
product: C=C1CN1.CC=O
reaction energy: 23 ± 1 kcal/mol
barrier: 40 ± 1 kcal/mol

reactant: CC(O)CC1=NC1
product: C=C=NC.CC=O
reaction energy: 8 ± 1 kcal/mol
barrier: 60 ± 1 kcal/mol

reactant: CC(O)CC1=NC1
product: C=C1CN1.C=CO
reaction energy: 32 ± 1 kcal/mol
barrier: 61 ± 1 kcal/mol

reactant: CC(O)CC1=NC1
product: C[C@@H]1C[C@]2(CN2)O1
reaction energy: 4 ± 1 kcal/mol
barrier: 64 ± 1 kcal/mol

reactant: CC(O)CC1=NC1
product: C/C=C/C1=NC1.O
reaction energy: 12 ± 1 kcal/mol
barrier: 64 ± 1 kcal/mol

reactant: CC(O)CC1=NC1
product: C=CCC1=NC1.O
reaction energy: 18 ± 1 kcal/mol
barrier: 74 ± 1 kcal/mol

reactant: CC(O)CC1=NC1
product: C.O=CCC1=NC1
reaction energy: 16 ± 1 kcal/mol
barrier: 95 ± 1 kcal/mol

reactant: CCC(=O)C(C)(O)CC
product: C=C(CC)C(=O)CC.O
reaction energy: 16 ± 1 kcal/mol
barrier: 72 ± 1 kcal/mol

reactant: CCC(=O)C(C)(O)CC
product: CC.CCC(C)=O.[C-]#[O+]
reaction energy: 18 ± 1 kcal/mol
barrier: 74 ± 1 kcal/mol

reactant: CCC(=O)C(C)(O)CC
product: C/C=C(\C)C(=O)CC.O
reaction energy: 14 ± 1 kcal/mol
barrier: 78 ± 1 kcal/mol

reactant: CCC(=O)C(C)(O)CC
product: CC.CCC(=O)C(C)=O
reaction energy: 16 ± 1 kcal/mol
barrier: 93 ± 1 kcal/mol

reactant: CCC(=O)C(C)(O)CC
product: C.CCC(=O)C(=O)CC
reaction energy: 13 ± 1 kcal/mol
barrier: 98 ± 1 kcal/mol

reactant: C[C@@H](N)[C@@H](C)CF
product: C=C(C)C(C)N.F
reaction energy: 11 ± 1 kcal/mol
barrier: 62 ± 1 kcal/mol

reactant: C[C@@H](N)[C@@H](C)CF
product: C/C=C(\C)CF.N
reaction energy: 14 ± 1 kcal/mol
barrier: 69 ± 1 kcal/mol

reactant: C[C@@H](N)[C@@H](C)CF
product: C=CC(C)CF.N
reaction energy: 17 ± 1 kcal/mol
barrier: 71 ± 1 kcal/mol

reactant: C[C@@H](N)[C@@H](C)CF
product: C.CC(C=N)CF
reaction energy: 16 ± 1 kcal/mol
barrier: 89 ± 2 kcal/mol

reactant: COc1no[nH]sn1S.Fc1nccn1Br
product: COc1non(C2(F)NC=CN2Br)sn1S
reaction energy: -6 ± 1 kcal/mol
barrier: 35 ± 1 kcal/mol

reactant: COc1no[nH]sn1S.Fc1nccn1Br
product: COc1no[nH]sn1SC1CN(Br)C(F)=N1
reaction energy: -12 ± 1 kcal/mol
barrier: 43 ± 1 kcal/mol

reactant: COc1no[nH]sn1S.Fc1nccn1Br
product: FC1(COc2no[nH]sn2S)N=CCN1Br
reaction energy: -11 ± 1 kcal/mol
barrier: 69 ± 1 kcal/mol

reactant: CCC1=C2[CH-][NH+]21.N#CC(N)NO
product: CCC1=[N+]2[CH-][C@@]12C(=N)[C@@H](N)NO
reaction energy: -36 ± 1 kcal/mol
barrier: 4 ± 1 kcal/mol

reactant: CC[SiH](C)N(C)SC(C)C
product: CC[Si](C)(NC)SC(C)C
reaction energy: -33 ± 1 kcal/mol
barrier: 73 ± 1 kcal/mol

reactant: CC[SiH](C)N(C)SC(C)C
product: C[CH-][S+](C)N(C)[SiH](C)CC
reaction energy: 47 ± 1 kcal/mol
barrier: 84 ± 1 kcal/mol

reactant: CC[SiH](C)N(C)SC(C)C
product: C=C.C[SiH2]N(C)SC(C)C
reaction energy: 34 ± 1 kcal/mol
barrier: 89 ± 1 kcal/mol

reactant: CC[SiH](C)N(C)SC(C)C
product: C=[SiH]N(C)SC(C)C.CC
reaction energy: 51 ± 1 kcal/mol
barrier: 89 ± 1 kcal/mol

reactant: C=C1[C@@H](C)O[C@@H]1O
product: C=C(C=O)C(C)O
reaction energy: -17 ± 1 kcal/mol
barrier: 42 ± 1 kcal/mol

reactant: C=C1[C@@H](C)O[C@@H]1O
product: C=CC(=C)C(O)O
reaction energy: -10 ± 1 kcal/mol
barrier: 64 ± 1 kcal/mol

reactant: C=C1[C@@H](C)O[C@@H]1O
product: C[C@H]1O[C@@H]2O[C@@]21C
reaction energy: 14 ± 1 kcal/mol
barrier: 74 ± 1 kcal/mol

reactant: CC1=NOCS1.CCC[SiH3]
product: C/C=N/OCS[SiH2]CCC
reaction energy: -24 ± 1 kcal/mol
barrier: 54 ± 1 kcal/mol

reactant: CC1=NOCS1.CCC[SiH3]
product: CCC[SiH2]OCSC(C)=N
reaction energy: -70 ± 1 kcal/mol
barrier: 56 ± 1 kcal/mol

reactant: NC/C(=C/C(=O)S)CO
product: NC/C(=C/C(O)=S)CO
reaction energy: 2 ± 1 kcal/mol
barrier: 31 ± 1 kcal/mol

reactant: NC/C(=C/C(=O)S)CO
product: NCC1=CC(O)(S)OC1
reaction energy: 4 ± 1 kcal/mol
barrier: 44 ± 1 kcal/mol

reactant: NC/C(=C/C(=O)S)CO
product: NC/C(=C\O)CC(O)=S
reaction energy: -1 ± 1 kcal/mol
barrier: 55 ± 2 kcal/mol

reactant: NC/C(=C/C(=O)S)CO
product: NC[C@@H](CO)[C@H]1SC1=O
reaction energy: 9 ± 1 kcal/mol
barrier: 56 ± 1 kcal/mol

reactant: NC/C(=C/C(=O)S)CO
product: NCC(=C=C(O)S)CO
reaction energy: 33 ± 1 kcal/mol
barrier: 77 ± 1 kcal/mol

reactant: NC/C(=C/C(=O)S)CO
product: C=O.NC/C=C/C(=O)S
reaction energy: 21 ± 1 kcal/mol
barrier: 97 ± 1 kcal/mol

reactant: CC[C@@]1(O)CO[C@H]1C
product: C=CC(O)(CC)CO
reaction energy: -8 ± 1 kcal/mol
barrier: 63 ± 1 kcal/mol

reactant: CC[C@@]1(O)CO[C@H]1C
product: C=C(O)CC.CC=O
reaction energy: 2 ± 1 kcal/mol
barrier: 68 ± 1 kcal/mol

reactant: CC[C@@]1(O)CO[C@H]1C
product: C/C=C1\COC1C.O
reaction energy: 16 ± 1 kcal/mol
barrier: 76 ± 1 kcal/mol

reactant: CC[C@@]1(O)CO[C@H]1C
product: CCC1=COC1C.O
reaction energy: 18 ± 1 kcal/mol
barrier: 78 ± 1 kcal/mol

reactant: CC[C@@]1(O)CO[C@H]1C
product: CCOCC(=O)CC
reaction energy: -11 ± 1 kcal/mol
barrier: 78 ± 1 kcal/mol

reactant: CC[C@@]1(O)CO[C@H]1C
product: CCC(=O)C(C)OC
reaction energy: -11 ± 1 kcal/mol
barrier: 81 ± 1 kcal/mol

reactant: CCCC(C)N=C=S
product: C=CCCC.N#CS
reaction energy: 32 ± 1 kcal/mol
barrier: 46 ± 1 kcal/mol

reactant: CCCC(C)N=C=S
product: C/C=N/C=S.C=CC
reaction energy: 46 ± 1 kcal/mol
barrier: 68 ± 1 kcal/mol

reactant: CCCC(C)N=C=S
product: C[C@@H]1C[C@@H](C)C(S)=N1
reaction energy: -1 ± 1 kcal/mol
barrier: 72 ± 1 kcal/mol

reactant: CCCC(C)N=C=S
product: CC1CCCC(S)=N1
reaction energy: -1 ± 1 kcal/mol
barrier: 79 ± 1 kcal/mol

reactant: C/N=N/C1(Br)CCN1
product: Br.C/N=N/C1=NCC1
reaction energy: 19 ± 1 kcal/mol
barrier: 22 ± 1 kcal/mol

reactant: C/N=N/C1(Br)CCN1
product: C=NNC1=[NH+]CC1.[Br-]
reaction energy: -13 ± 1 kcal/mol
barrier: 30 ± 1 kcal/mol

reactant: C/N=N/C1(Br)CCN1
product: Br.C/N=N/C1=CCN1
reaction energy: 28 ± 1 kcal/mol
barrier: 30 ± 1 kcal/mol

reactant: C/N=N/C1(Br)CCN1
product: CN[N-]C1(Br)CC=[NH+]1
reaction energy: 54 ± 2 kcal/mol
barrier: 64 ± 2 kcal/mol